Calculated barriers (gas phase, electronic energies; relative to separate molecules; from a machine-learned potential, ±0.5 kcal/mol)

Start: CC(=N)C(C)=O.F
→ CC(=O)C(C)(N)F: activation energy 32.7 kcal/mol  (addition)
→ CC(=N)C(C)(O)F: activation energy 33.8 kcal/mol  (addition)
→ C/C(O)=C(\C)NF: activation energy 53.3 kcal/mol  (addition)
→ C.CC(=N)C(=O)F: activation energy 65.3 kcal/mol

Start: CC(=N)C(C)=O.S
→ CC(=O)C(C)(N)S: activation energy 26.0 kcal/mol  (addition)
→ CC(=N)C(C)(O)S: activation energy 38.3 kcal/mol  (addition)